Isomers, calculated energies in kJ/mol (gas phase, no zero-point energy; best shapes found; machine-learned potential, ±2 kJ/mol)

isomer,energy
CCC(=O)C(=N)CP,0
CCC1(N)CPC1=O,1
NC1(CP)CCC1=O,35
NC1(CP)CC=C1O,93